Substitution at carbon: 10 computed examples (gas phase, no zero-point energy; relative to the pair in contact; closed-shell steps only; machine-learned potential)

barrier in kcal/mol
CC(=O)OC(=O)CCl.[N-]=[N+]=[N-] → CC(=O)OC(=O)CN=[N+]=[N-].[Cl-]: 11.9 ± 0.8
COCCF.[Cl-] → COCCCl.[F-]: 33.2 ± 0.4
CC(C)CF.C[O-] → COC(C)CF.[CH3-]: 70.0 ± 0.5
COCCF.[Cl-] → C[O-].FCCCl: 49.1 ± 0.4
CC(=O)OC(=O)Cc1ccccc1.[Cl-] → CC(=O)[O-].O=C(Cl)Cc1ccccc1: 27.4 ± 1.0
O=[N+]([O-])CF.[Cl-] → FCCl.O=N[O-]: 28.0 ± 0.4
C#CCCF.C[S-] → CSCCF.[C-]#C: 52.8 ± 0.5
FCc1ccncc1.[CH2-]C#N → N#CCCc1ccncc1.[F-]: 15.6 ± 0.8
C#CCCF.[OH-] → C#CCCO.[F-]: 17.4 ± 0.4
CC(=O)OC(=O)CBr.O=N[O-] → CC(=O)OC(=O)CON=O.[Br-]: 13.7 ± 0.8